Lowest calculated barriers found (gas phase, electronic energies; products apart; closed-shell steps only; machine-learned potential)

**O=C(Cl)CC(F)(Cl)Br**
* Cl.O=C=CC(F)(Cl)Br, ΔE = 111 ± 2 kJ/mol, barrier 213 ± 2 kJ/mol
* Br.O=C(Cl)/C=C(/F)Cl, ΔE = 81 ± 2 kJ/mol, barrier 228 ± 2 kJ/mol
* Cl.O=C(Cl)/C=C(\F)Br, ΔE = 70 ± 2 kJ/mol, barrier 258 ± 2 kJ/mol
* C=C(F)Cl.O=C(Cl)Br, ΔE = 102 ± 2 kJ/mol, barrier 261 ± 2 kJ/mol
* F.O=C(Cl)/C=C(\Cl)Br, ΔE = 54 ± 2 kJ/mol, barrier 273 ± 2 kJ/mol
* C=C(F)Br.O=C(Cl)Cl, ΔE = 106 ± 2 kJ/mol, barrier 276 ± 2 kJ/mol
* O/C(Cl)=C/C(F)(Cl)Br, ΔE = 80 ± 2 kJ/mol, barrier 305 ± 2 kJ/mol
* O=C(Cl)C(F)(Br)CCl, ΔE = 5 ± 2 kJ/mol, barrier 345 ± 3 kJ/mol

---

**C=CC(S)(CC)CCCO**
* CC[C@@]1(CCCO)S[C@H]1C, ΔE = -38 ± 3 kJ/mol, barrier 232 ± 3 kJ/mol
* CC[C@@]1(CCCO)S[C@@H]1C, ΔE = -37 ± 3 kJ/mol, barrier 235 ± 9 kJ/mol
* C=CC(=S)CCCO.CC, ΔE = 62 ± 3 kJ/mol, barrier 310 ± 3 kJ/mol
* C=CC(=S)CC.CCCO, ΔE = 61 ± 3 kJ/mol, barrier 318 ± 3 kJ/mol
* C=CC(S)(CC)CC.C=O, ΔE = 74 ± 3 kJ/mol, barrier 396 ± 3 kJ/mol

---

**CCOC(N)(Cl)C#CC=O**
* CCOC(=N)C#CC=O.Cl, ΔE = 19 ± 3 kJ/mol, barrier 69 ± 3 kJ/mol
* CC=O.NC(Cl)=C=CC=O, ΔE = 19 ± 3 kJ/mol, barrier 184 ± 3 kJ/mol
* CCOC1(Cl)NC1=C=CO, ΔE = 121 ± 3 kJ/mol, barrier 267 ± 3 kJ/mol
* C#CC=O.CCOC(=N)Cl, ΔE = 50 ± 3 kJ/mol, barrier 279 ± 3 kJ/mol

---

**CSC(C)(CCN)C(=N)O**
* CSC(C)(CCN)C(N)=O, ΔE = -54 ± 3 kJ/mol, barrier 141 ± 3 kJ/mol
* C=CN.CS/C(C)=C(\N)O, ΔE = 113 ± 3 kJ/mol, barrier 266 ± 3 kJ/mol
* CSC(C)(C#N)CCN.O, ΔE = 36 ± 3 kJ/mol, barrier 276 ± 3 kJ/mol
* CSC(C)CCN.N=C=O, ΔE = 21 ± 3 kJ/mol, barrier 339 ± 3 kJ/mol
* CSC(C)CCN.N#CO, ΔE = 124 ± 3 kJ/mol, barrier 427 ± 3 kJ/mol